[R]CC(=O)F with N,N-dimethylvinylamine (addition): calculated barriers for 5 substituents R (gas phase, no zero-point energy; relative to separate molecules; lowest routes found; from a machine-learned potential, ±0.8 kcal/mol)

R = ethynyl: C#CCC(=O)F.C=CN(C)C → C#C/C=C(/F)OC(C)N(C)C

barrier, reaction energy (kcal/mol)
formyl: 15.6, -0.7
ethynyl: 18.4, 1.0
fluoromethyl: 25.6, 6.4
hydroxy: 27.9, 8.0
H: 29.7, 7.9